Lowest calculated barriers found (gas phase, electronic energies; relative to separate molecules; from a machine-learned potential, ±0.8 kcal/mol)

CCC#CCN.CSCC(C)=O
* CC=C=C(CN)C(C)(O)CSC, barrier 36.0 kcal/mol, energy change -10.9 kcal/mol